Easiest reactions found, calculated (gas phase, electronic energies; reactants and products apart; ±3 kJ/mol)

# C=C=CNO.ClP1OO1
→ C=C(/C=[NH+]/O)OP([O-])Cl: barrier -2 kJ/mol   reaction energy -308 kJ/mol


# CC(O)(Br)C#CC(=N)CO
→ Br.CC(=O)C#CC(=N)CO: barrier 127 kJ/mol   reaction energy 36 kJ/mol
→ Br.C=C(O)C#CC(=N)CO: barrier 166 kJ/mol   reaction energy 75 kJ/mol
→ CC(=O)C(Br)=C=C(N)CO: barrier 276 kJ/mol   reaction energy -41 kJ/mol
→ C#CC(=N)CO.CC(=O)Br: barrier 335 kJ/mol   reaction energy 28 kJ/mol
→ NC(=C=C1CC1(O)Br)CO: barrier 365 kJ/mol   reaction energy 104 kJ/mol


# C[C@@H]1CO[C@H](C)[C@H](S)O1
→ C[C@H](C=S)OC[C@@H](C)O: barrier 197 kJ/mol   reaction energy 43 kJ/mol
→ CCOCC(C)OC=S: barrier 336 kJ/mol   reaction energy 32 kJ/mol


# NC1(F)COC1.Nc1noc(=O)o1
→ N/C(O)=N/OC(=O)NC1(F)COC1: barrier 139 kJ/mol   reaction energy -39 kJ/mol
→ NC1=NOC(O)(NC2(F)COC2)O1: barrier 173 kJ/mol   reaction energy 11 kJ/mol


# CC1(O)C=CC=N1
→ CC1C=CN=C1O: barrier 151 kJ/mol   reaction energy -38 kJ/mol
→ CC1=NC=CC1O: barrier 180 kJ/mol   reaction energy 17 kJ/mol
→ CC(=O)/C=C\C=N: barrier 200 kJ/mol   reaction energy 15 kJ/mol
→ Cn1cccc1O: barrier 209 kJ/mol   reaction energy -33 kJ/mol
→ C=C/C=N\C(C)=O: barrier 302 kJ/mol   reaction energy 5 kJ/mol
→ [C-]#[N+]C(C)(O)C=C: barrier 351 kJ/mol   reaction energy 85 kJ/mol


# C[C@@H]1C[C@H](Cl)[C@@](C)(F)O1
→ C=C1O[C@H](C)C[C@@H]1Cl.F: barrier 206 kJ/mol   reaction energy 95 kJ/mol
→ CC1=C(Cl)CC(C)O1.F: barrier 213 kJ/mol   reaction energy 86 kJ/mol
→ C[C@@H]1C=C[C@@](C)(F)O1.Cl: barrier 252 kJ/mol   reaction energy 79 kJ/mol
→ C=CC[C@H](Cl)[C@](C)(O)F: barrier 290 kJ/mol   reaction energy 55 kJ/mol
→ C=C(F)[C@@H](Cl)C[C@@H](C)O: barrier 340 kJ/mol   reaction energy 96 kJ/mol
→ C/C=C/[C@H](Cl)[C@](C)(O)F: barrier 344 kJ/mol   reaction energy 43 kJ/mol